Easiest reactions found, calculated (electronic energies, gas phase; products apart; closed-shell steps only; ±0.03 eV)

CCN(C)C(N)(CC)C(=O)F

| product | reaction energy (eV) | barrier (eV) |
|---|---|---|
| C=C.CCN(C)/C(N)=C(/O)F | +2.08 | 3.11 |
| CCC(NC(=O)F)N(C)CC | -0.60 | 4.51 |